Calculated reactions, lowest barriers found (electronic energies, gas phase; relative to separate molecules; products apart, ions in contact; closed-shell steps only)

{
  "reactant": "C#CCCCl.CC(Cl)/C=C/O",
  "reactions_kcal_mol": [
    {
      "product": "C[C@H](Cl)[C@@H](C=O)/C=C/CCCl",
      "barrier": 30,
      "reaction_energy": -43,
      "error": 1,
      "type": "addition"
    },
    {
      "product": "C[C@H](Cl)C[C@H](O)C=C=CCCl",
      "barrier": 37,
      "reaction_energy": -23,
      "error": 1,
      "type": "addition"
    },
    {
      "product": "C=C(CCCl)C(O)/C=C(\\C)Cl",
      "barrier": 38,
      "reaction_energy": -34,
      "error": 1,
      "type": "addition"
    },
    {
      "product": "C/C=C/C(O)/C(=C\\Cl)CCCl",
      "barrier": 50,
      "reaction_energy": -33,
      "error": 1
    },
    {
      "product": "C=C(CCCl)O/C=C/C(C)Cl",
      "barrier": 51,
      "reaction_energy": -31,
      "error": 1,
      "type": "addition"
    },
    {
      "product": "CC(Cl)/C=C/O/C=C/CCCl",
      "barrier": 57,
      "reaction_energy": -28,
      "error": 1,
      "type": "addition"
    },
    {
      "product": "C#CCCCl.CC(Cl)CC=O",
      "barrier": 60,
      "reaction_energy": -8,
      "error": 1,
      "type": "hydrogen shift, carried by another molecule"
    }
  ]
}

* * *

{
  "reactant": "CC(C)(CO)CC(=O)CO",
  "reactions_kcal_mol": [
    {
      "product": "CC1(C)COC(O)(CO)C1",
      "barrier": 37,
      "reaction_energy": -6,
      "error": 1
    },
    {
      "product": "CC(C)(CO)CC1(O)CO1",
      "barrier": 59,
      "reaction_energy": 18,
      "error": 1
    },
    {
      "product": "CC(C)(/C=C(\\O)CO)CO",
      "barrier": 73,
      "reaction_energy": 12,
      "error": 1,
      "type": "[1,3] hydrogen shift"
    },
    {
      "product": "C=O.CC(C)(C)CO.[C-]#[O+]",
      "barrier": 73,
      "reaction_energy": 26,
      "error": 1
    },
    {
      "product": "CC(C)(O)CCC(=O)CO",
      "barrier": 93,
      "reaction_energy": -4,
      "error": 1
    },
    {
      "product": "C=O.CC(C)CC(=O)CO",
      "barrier": 95,
      "reaction_energy": 20,
      "error": 1,
      "type": "loss of formaldehyde"
    }
  ]
}

* * *

{
  "reactant": "NO[C@H]1CCN[C@@H]1S",
  "reactions_kcal_mol": [
    {
      "product": "NO[C@H]1CC[NH2+][C@@H]1[S-]",
      "barrier": 25,
      "reaction_energy": 14,
      "error": 1,
      "type": "[1,3] hydrogen shift"
    }
  ]
}

* * *

{
  "reactant": "C/N=N\\C.CN(CF)CCl",
  "reactions_kcal_mol": [
    {
      "product": "C=[N+](CF)CCl.C[N-]NC",
      "barrier": 48,
      "reaction_energy": 43,
      "error": 2,
      "type": "hydrogen transfer between molecules"
    }
  ]
}

* * *

{
  "reactant": "FC(F)C1C[CH+]CCC1",
  "reactions_kcal_mol": [
    {
      "product": "FC(F)C1CC[CH+]CC1",
      "barrier": 1,
      "reaction_energy": 0,
      "error": 1,
      "type": "[1,2] hydrogen shift"
    },
    {
      "product": "FC(F)C1[CH+]CCCC1",
      "barrier": 7,
      "reaction_energy": 4,
      "error": 1,
      "type": "[1,2] hydrogen shift"
    }
  ]
}

* * *

{
  "reactant": "CBC(C)(Br)C=C=S",
  "reactions_kcal_mol": [
    {
      "product": "Br.C=C(BC)C=C=S",
      "barrier": 37,
      "reaction_energy": 16,
      "error": 1,
      "type": "loss of hydrogen bromide"
    },
    {
      "product": "C=C(Br)BC.C=C=S",
      "barrier": 60,
      "reaction_energy": 22,
      "error": 1
    }
  ]
}

* * *

{
  "reactant": "CNCC(C)C#N",
  "reactions_kcal_mol": [
    {
      "product": "C=NC.CC=C=N",
      "barrier": 56,
      "reaction_energy": 47,
      "error": 1
    },
    {
      "product": "CC1CN(C)C1=N",
      "barrier": 86,
      "reaction_energy": 11,
      "error": 1
    },
    {
      "product": "CNCC(C)=C=N",
      "barrier": 93,
      "reaction_energy": 27,
      "error": 1
    },
    {
      "product": "C=NC.CCC#N",
      "barrier": 102,
      "reaction_energy": 20,
      "error": 1
    }
  ]
}

* * *

{
  "reactant": "CC(N)=C=C(CO)PS",
  "reactions_kcal_mol": [
    {
      "product": "C/C(N)=C\\C(CO)=P\\S",
      "barrier": 36,
      "reaction_energy": -18,
      "error": 1,
      "type": "[1,3] hydrogen shift"
    },
    {
      "product": "C/C(N)=C/C(CO)=P/S",
      "barrier": 37,
      "reaction_energy": -22,
      "error": 1,
      "type": "[1,3] hydrogen shift"
    },
    {
      "product": "C=O.CC(N)C#CPS",
      "barrier": 49,
      "reaction_energy": 23,
      "error": 1,
      "type": "loss of formaldehyde"
    },
    {
      "product": "CC(=N)/C=C(/CO)PS",
      "barrier": 50,
      "reaction_energy": -13,
      "error": 1,
      "type": "[1,3] hydrogen shift"
    }
  ]
}

* * *

{
  "reactant": "NC1=C(O)C(O)(O)C1",
  "reactions_kcal_mol": [
    {
      "product": "C=C(N)C(O)=C(O)O",
      "barrier": 34,
      "reaction_energy": -9,
      "error": 1,
      "type": "ring opening"
    },
    {
      "product": "NC1=C(O)C(=O)C1.O",
      "barrier": 41,
      "reaction_energy": -2,
      "error": 1,
      "type": "loss of water"
    },
    {
      "product": "N/C(=C\\O)CC(=O)O",
      "barrier": 56,
      "reaction_energy": -31,
      "error": 1
    },
    {
      "product": "N=C1CC(O)(O)C1=O.[H][H]",
      "barrier": 76,
      "reaction_energy": 25,
      "error": 1,
      "type": "loss of hydrogen"
    },
    {
      "product": "NC(=C=O)CC(O)O",
      "barrier": 80,
      "reaction_energy": -3,
      "error": 1
    },
    {
      "product": "CC(O)(O)C(O)=C=N",
      "barrier": 97,
      "reaction_energy": 5,
      "error": 1
    }
  ]
}

* * *

{
  "reactant": "C#CC(C)(N)OCN",
  "reactions_kcal_mol": [
    {
      "product": "C#CC(C)=N.NCO",
      "barrier": 52,
      "reaction_energy": 12,
      "error": 1
    },
    {
      "product": "C#CC(C)(N)O.C=N",
      "barrier": 55,
      "reaction_energy": 18,
      "error": 1
    },
    {
      "product": "CC1(OCN)[C-]=C[NH2+]1",
      "barrier": 58,
      "reaction_energy": 53,
      "error": 1,
      "type": "ring closure (ring of 4)"
    },
    {
      "product": "C=C1NCOC1(C)N",
      "barrier": 76,
      "reaction_energy": -31,
      "error": 1
    }
  ]
}

* * *

{
  "reactant": "CC(N=C=N)=C1CCCC1",
  "reactions_kcal_mol": [
    {
      "product": "C/C(=N/C=N)C1=CCCC1",
      "barrier": 38,
      "reaction_energy": 4,
      "error": 1,
      "type": "[1,5] hydrogen shift"
    },
    {
      "product": "C/C(=N/C#N)C1CCCC1",
      "barrier": 55,
      "reaction_energy": -7,
      "error": 1,
      "type": "[1,5] hydrogen shift"
    }
  ]
}

* * *

{
  "reactant": "BC#C.O/C=C/NO",
  "reactions_kcal_mol": [
    {
      "product": "B/C=C/C(O)/C=N/O",
      "barrier": 13,
      "reaction_energy": -46,
      "error": 1,
      "type": "addition"
    },
    {
      "product": "B/C=C/C(C=O)NO",
      "barrier": 15,
      "reaction_energy": -41,
      "error": 1,
      "type": "addition"
    },
    {
      "product": "B/C=C/O/C=C/NO",
      "barrier": 42,
      "reaction_energy": -31,
      "error": 1,
      "type": "addition"
    }
  ]
}